Computed reactant, transition state and product (gas phase, no zero-point energy; ±0.6 kcal/mol)

C=NC(O)C=C(C)C → C=N.CC(C)=CC=O

19
reactant, positions in Å
C -0.40 -1.35 2.81
N -0.08 -1.51 1.60
C 0.90 -0.59 1.04
O 1.78 -1.34 0.23
C 0.17 0.53 0.34
C -0.19 0.68 -0.94
C 0.08 -0.29 -2.06
C -0.94 1.90 -1.37
H 0.03 -0.57 3.44
H -1.14 -2.01 3.26
H 1.50 -0.14 1.84
H 1.36 -2.19 0.11
H -0.13 1.32 1.03
H 0.65 -1.15 -1.75
H -0.87 -0.62 -2.48
H 0.62 0.22 -2.86
H -0.40 2.43 -2.15
H -1.91 1.63 -1.78
H -1.10 2.59 -0.54

19
transition state, 42.9 kcal/mol above the reactant
C -0.37 -1.69 2.76
N 0.02 -1.50 1.57
C 1.00 -0.45 0.97
O 1.65 -1.38 0.24
C 0.22 0.66 0.31
C -0.14 0.78 -0.97
C 0.15 -0.21 -2.06
C -0.90 1.99 -1.42
H -0.30 -0.89 3.50
H -0.79 -2.64 3.04
H 1.57 -0.04 1.82
H 0.53 -2.13 0.74
H -0.06 1.46 0.99
H 0.73 -1.05 -1.70
H -0.79 -0.56 -2.49
H 0.70 0.28 -2.87
H -0.36 2.50 -2.22
H -1.87 1.70 -1.83
H -1.07 2.69 -0.61

19
product, 3.5 kcal/mol relative to the reactant
C 0.17 -3.04 3.67
N 0.61 -1.90 3.32
C 0.45 0.09 0.75
O 0.76 -1.03 0.38
C -0.03 1.19 -0.10
C -0.20 1.18 -1.43
C 0.08 0.01 -2.32
C -0.74 2.39 -2.13
H -0.22 -3.17 4.68
H 0.14 -3.91 3.01
H 0.52 0.34 1.82
H 0.92 -1.93 2.35
H -0.28 2.09 0.45
H 0.69 -0.74 -1.83
H -0.87 -0.45 -2.61
H 0.56 0.35 -3.24
H -0.04 2.70 -2.91
H -1.68 2.15 -2.62
H -0.90 3.22 -1.44

Changing bonds at start, saddle and product (Å; atoms numbered as listed): N2–C3 1.46, 1.55, 3.25; O4–H12 0.96, 1.43, 2.17; N2–H12 2.18, 1.17, 1.02


N#CSN=N → N#CS.N#N (loss of nitrogen)

6
reactant, positions in Å
N 2.60 0.88 -0.98
C 1.66 0.73 -0.30
S 0.34 0.55 0.71
N -0.62 -0.57 -0.37
N -1.71 -0.93 0.07
H -1.96 -0.56 1.00

6
transition state, 13.8 kcal/mol above the reactant
N 2.90 1.44 -0.24
C 1.85 0.94 -0.10
S 0.36 0.22 0.09
N -1.35 -1.18 -0.77
N -1.94 -0.99 0.20
H -1.52 -0.34 0.96

6
product, -64.1 kcal/mol relative to the reactant
N 2.86 1.84 0.50
C 1.96 1.17 0.19
S 0.69 0.18 -0.34
N -3.01 -2.05 -0.64
N -2.16 -1.41 -0.35
H -0.05 0.35 0.77

Changing bonds at start, saddle and product (Å; atoms numbered as listed): S3–N4 1.82, 2.37, 4.33; N5–H6 1.03, 1.09, 2.97; S3–H6 2.57, 2.14, 1.34